Calculated reaction path (electronic energies, gas phase; ±3 kJ/mol)

CN[C@@]12C[C@]1(C)OON2 → CN/C(CC(C)=O)=[NH+]\[O-]

Reactant (Å):
C 1.64 1.72 0.58
N 0.73 0.62 0.87
C -0.16 0.33 -0.19
C 0.28 -0.59 -1.30
C -0.79 -1.02 -0.31
C -0.60 -2.10 0.70
O -2.10 -0.82 -0.76
O -2.39 0.60 -0.21
N -1.23 1.27 -0.53
H 2.27 1.44 -0.27
H 1.12 2.65 0.33
H 2.28 1.89 1.43
H 0.20 0.82 1.71
H -0.06 -0.38 -2.30
H 1.26 -1.03 -1.20
H 0.43 -2.10 1.05
H -0.83 -3.08 0.27
H -1.26 -1.94 1.55
H -1.26 1.42 -1.54

Transition state (Å), 4 kJ/mol above it:
C 1.63 1.69 0.61
N 0.69 0.60 0.86
C -0.17 0.34 -0.22
C 0.28 -0.58 -1.32
C -0.82 -1.04 -0.34
C -0.56 -2.08 0.71
O -2.09 -0.91 -0.78
O -2.38 0.74 -0.18
N -1.23 1.26 -0.58
H 2.27 1.42 -0.22
H 1.13 2.63 0.38
H 2.25 1.82 1.49
H 0.14 0.78 1.69
H -0.09 -0.38 -2.32
H 1.27 -1.00 -1.23
H 0.47 -2.04 1.04
H -0.77 -3.07 0.30
H -1.22 -1.92 1.56
H -1.28 1.44 -1.58

Product (Å), at -294 kJ/mol:
C 1.63 0.99 0.98
N 0.18 1.03 0.96
C -0.52 0.84 -0.19
C -0.10 -0.10 -1.28
C -0.55 -1.54 -1.02
C -0.10 -2.18 0.26
O -1.24 -2.11 -1.83
O -2.12 2.23 0.67
N -1.68 1.45 -0.26
H 1.99 -0.00 0.70
H 2.09 1.73 0.33
H 1.95 1.17 2.00
H -0.28 1.76 1.50
H -0.54 0.21 -2.22
H 0.98 -0.08 -1.39
H 0.99 -2.22 0.29
H -0.50 -3.19 0.33
H -0.41 -1.58 1.11
H -2.27 1.28 -1.07

Bond lengths, start to saddle to product (Å; atoms in order): C3–C5 1.50, 1.53, 2.52; O7–O8 1.55, 1.78, 5.09


COc1ccc(C2=CC2)cc1.[Br-] → C=C([CH-]Br)c1ccc(OC)cc1

Reactant (Å):
C 1.64 -0.45 -3.06
C 0.59 -0.27 -2.32
C 0.32 -0.36 -3.80
C 0.02 -0.09 -1.01
C -1.36 0.09 -0.83
C -1.89 0.26 0.44
C -1.05 0.26 1.55
O -1.66 0.44 2.76
C -0.83 0.41 3.90
C 0.33 0.08 1.38
C 0.86 -0.09 0.11
H 2.71 -0.57 -3.09
H 0.08 0.54 -4.36
H -0.13 -1.26 -4.21
H -2.01 0.09 -1.69
H -2.95 0.40 0.59
H -0.32 -0.55 3.99
H -0.08 1.20 3.87
H -1.48 0.56 4.75
H 1.00 0.08 2.23
H 1.93 -0.23 -0.03
Br 4.47 -0.59 -0.77

Transition state (Å), 146 kJ/mol above it:
C 2.00 -0.51 -2.65
C 0.76 -0.19 -2.31
C 0.11 -0.26 -3.59
C 0.15 -0.08 -0.98
C -1.22 0.15 -0.86
C -1.82 0.26 0.39
C -1.04 0.16 1.54
O -1.71 0.29 2.73
C -0.93 0.23 3.90
C 0.33 -0.06 1.43
C 0.92 -0.18 0.18
H 2.57 -0.56 -3.55
H 0.42 0.40 -4.39
H -0.49 -1.12 -3.87
H -1.82 0.26 -1.76
H -2.88 0.44 0.50
H -0.43 -0.74 4.00
H -0.17 1.02 3.92
H -1.61 0.37 4.73
H 0.96 -0.13 2.31
H 1.98 -0.33 0.08
Br 4.12 0.51 -1.36

Product (Å), at 75 kJ/mol:
C 2.30 0.05 -2.46
C 0.89 -0.15 -2.37
C 0.12 -0.59 -3.42
C 0.24 -0.05 -1.04
C -1.09 0.36 -0.90
C -1.70 0.44 0.34
C -0.98 0.12 1.49
O -1.67 0.24 2.68
C -0.92 0.01 3.85
C 0.34 -0.28 1.39
C 0.94 -0.36 0.13
H 2.69 0.09 -3.47
H 0.54 -0.62 -4.42
H -0.83 -1.08 -3.26
H -1.63 0.63 -1.79
H -2.73 0.77 0.44
H -0.54 -1.02 3.90
H -0.07 0.70 3.93
H -1.60 0.18 4.68
H 0.92 -0.53 2.26
H 1.97 -0.67 0.03
Br 2.97 1.72 -1.59

Bond lengths, start to saddle to product (Å; atoms in order): C1–C3 1.51, 2.13, 2.46; C1–Br22 3.64, 2.68, 2.00